Calculated relative energies of isomers, eV (gas phase, no zero-point energy; best shapes found; ±0.02 eV)

isomer,energy
O=C(Cl)C(S)Br,0.00
OC(Br)C(=S)Cl,0.39
S=C(Cl)OCBr,0.54
O=CC(S)(Cl)Br,0.59
S[C@]1(Cl)O[C@H]1Br,1.37

---

isomer,energy
CC1OCC=CC1=S,0.00
CC1OC=CC=C1S,0.00
CC1=C(S)C=CCO1,0.02
C=C/C=C(/S)C(C)=O,0.07
C=C1OCCC=C1S,0.10
C[C@]12OC=C[C@H]1[C@@H]2S,0.58